Lowest calculated barriers found (gas phase, electronic energies; reactants and products apart; closed-shell steps only)

reaction, reaction energy, barrier (kcal/mol)
CC(=O)C[Si](N)(Cl)CO -> C[C@@]1(O)C[Si@@](N)(Cl)CO1 | -0.1 ± 0.7 | 43.6 ± 0.7
CC(=O)C[Si](N)(Cl)CO -> CC(C)=O.N[Si]1(Cl)CO1 | 21.1 ± 0.6 | 65.8 ± 0.6
CC(=O)C[Si](N)(Cl)CO -> C=C(O)C[Si](N)(Cl)CO | 14.9 ± 0.6 | 69.8 ± 0.6
C=C=C1COCC1(Cl)C=O -> C#C[C@@]12COC[C@]1(Cl)[C@H]2O | 16.7 ± 0.7 | 45.6 ± 0.7
C=C=C1COCC1(Cl)C=O -> C#CC1=C(C=O)COC1.Cl | 11.6 ± 0.7 | 47.3 ± 0.7
C=C=C1COCC1(Cl)C=O -> C=C1OCC2(Cl)COC=C12 | -15.7 ± 0.7 | 70.9 ± 0.7
C=C=C1COCC1(Cl)C=O -> C=CC(=C)C(Cl)(C=O)C=O | -10.4 ± 0.7 | 75.6 ± 0.7
CCC(OC)OC1(C)CC1 -> C=C[C@@H](C)O[C@H](CC)OC | -6.1 ± 0.4 | 67.8 ± 0.5
CCC(OC)OC1(C)CC1 -> C/C=C(\C)OC(CC)OC | -7.9 ± 0.4 | 69.5 ± 0.4
CCC(OC)OC1(C)CC1 -> CCC=O.CCCC(C)=O | -22.1 ± 0.4 | 96.0 ± 0.4
COC1(N)CO1.Cc1nc(=O)os1 -> CO[C@@]1(N[C@]2(O)N=C(C)SO2)CO1 | 3.8 ± 0.9 | 40.6 ± 0.9